Isomers, calculated energies in eV (electronic energies, gas phase; best shapes found; machine-learned potential, ±0.03 eV)

C=C(N)C(Br)OC=O  0.00
NC(Br)(C=O)CC=O  0.01
O=CN[C@]1(Br)C[C@@H]1O  0.33
N[C@]1(Br)C[C@@H]1OC=O  0.42
O[C@H]1N[C@]2(Br)C[C@@H]2O1  0.94

---

C=C1C(=O)PC1COC  0.00
C=C1C(O)=PC1COC  0.10
CO/C=C1/PC(O)=C1C  0.25
C=C=C(COC)C(O)=P  1.02
COCC1=PC(O)=C1C  1.08
C=C1[C@@]2(COC)P[C@@]12O  1.82

---

CC(=C=C=CCO[SiH3])N(C)O  0.00
CC(=O)C#CC(C)([SiH3])N(C)O  0.21
CN(O)[C@](C)([SiH3])C#C[C@H]1CO1  1.48

---

C#CC/C(N)=C(/C)CC  0.00
C=C(CC)C1(N)CC1=C  0.38
C#C[CH-]/C([NH3+])=C(/C)CC  2.08

---

CC/C(Cl)=C(\C)C(C)=O  0.00
CCC1(Cl)CC(O)=C1C  0.47
C=C(O)/C(C)=C(\Cl)CC  0.49
C=C1O[C@]1(C)[C@H](Cl)CC  1.21

---

CC1(C)CCNCN1  0.00
C=NCCC(C)(C)N  0.52
C=NCCC(C)CN  0.74